Easiest calculated reactions found for S=C=NCOc1ccccc1, by partner (gas phase, electronic energies; relative to separate molecules; closed-shell steps only; ±0.9 kcal/mol)

| partner | products | barrier (kcal/mol) | reaction energy (kcal/mol) |
|---|---|---|---|
| ozone | c1ccc(OC/N=C2\OOOS2)cc1 | 16.2 | -25.0 |
| hydrogen chloride | S=C(Cl)NCOc1ccccc1 | 27.8 | -7.7 |
| 1-methoxybutadiene | COC1C=CCS/C1=N/COc1ccccc1 | 33.2 | -12.3 |
| methylborane | CBC1C=CCC=C1OCN=C=S | 39.0 | -2.0 |
| water | OC(=S)NCOc1ccccc1 | 42.7 | -19.0 |
| silane | [SiH3]S/C=N\COc1ccccc1 | 44.9 | -22.4 |
| hydrogen cyanide | N=CC(=S)/N=C/Oc1ccccc1 | 45.8 | -3.1 |
| 2-methoxybutadiene | C=C=C(CS/C=N/COc1ccccc1)OC | 58.8 | 13.3 |